Loss of chloride, calculated (electronic energies, gas phase; products in contact; closed-shell steps only; from a machine-learned potential, ±2 kJ/mol)

(barrier, reaction energy; kJ/mol)
CN[C@H](C)[C@H](Cl)CO>>C[NH2+]C(C)/C=C/O.[Cl-]  242  17
CCCN(C)C(C)Cl>>C=C[NH+](C)CCC.[Cl-]  299  127
C[C@H](CN)[C@@](N)(O)Cl>>C/C(C[NH3+])=C(/N)O.[Cl-]  260  25
N[C@H]1CNCC[C@H]1Cl>>NC1=CCC[NH2+]C1.[Cl-]  284  16
C=NCC(C)(N)CCl>>C=NCC1(C)C[NH2+]1.[Cl-]  158  153